Calculated barriers (gas phase, no zero-point energy; ±3 kJ/mol)

C[C@](F)(C[C@@H]([SiH3])[OH:3])[C:2](C)=[CH2:1]>>C[C@]1(F)C[C@@H]([SiH3])[O:3][C:2]1(C)[CH3:1]
broken O3-H4; formed C1-H4, C2-O3
barrier 220 kJ/mol

C=C(C)[C@](C)(F)[CH2:1][C@H:2]([SiH3])[OH:3]>>C=C(C)C(C)(F)/[CH:1]=[CH:2]/[SiH3].[OH2:3]
broken C1-H4, C2-O3; formed O3-H4
barrier 281 kJ/mol

C[C@](F)(C[C@@H]([SiH3])[OH:3])[C:2](C)=[CH2:1]>>C[C@]1(F)C[C@@H]([SiH3])[O:3][CH2:1][C@@H:2]1C
broken O3-H4; formed C1-O3, C2-H4
barrier 288 kJ/mol

C=C(C)[C@](C)(F)[CH2:1][C@H:2]([SiH3])[OH:3]>>C=C(C)C(C)(F)/[CH:1]=[CH:2]\[SiH3].[OH2:3]
broken C1-H4, C2-O3; formed O3-H4
barrier 290 kJ/mol

C=C(C)[C@](C)(F)C[C@@H:1]([OH:2])[SiH3:3]>>C=C(C)C(C)(F)C[CH:1]=[SiH2:3].[OH2:2]
broken C1-O2, Si3-H4; formed O2-H4
barrier 297 kJ/mol

C=C(C)[C@@](C)(F)[CH2:1][C@@H:2]([SiH3])[OH:3]>>C=C(C)C(C)(F)[CH3:1].[SiH3][CH:2]=[O:3]
broken C1-C2, O3-H4; formed C1-H4
barrier 390 kJ/mol